Calculated reaction energies (electronic energies, gas phase; relative to separate molecules; from a machine-learned potential, ±0.7 kcal/mol)

Start: C1=NN[SiH2]C1.C=C1CP1S

| product | reaction energy (kcal/mol) | kind |
|---|---|---|
| CC1(N2C=C[SiH2]N2)CP1S | -23.4 | addition |
| SP1C=C1CC1C[SiH2]NN1 | -10.0 | addition |
| C[C@]1([Si@H]2CC=NN2)CP1S | -46.1 | addition |